Easiest reactions found, calculated (electronic energies, gas phase; machine-learned potential, ±0.8 kcal/mol)

From CC1NC=C2SCC(O)=C=C21
* CC1NC=C2SCC(=O)C=C21, barrier 23 kcal/mol, reaction energy -45 kcal/mol  ([1,3] hydrogen shift)
* C=C(O)C#CC(C)NC=C=S, barrier 48 kcal/mol, reaction energy +29 kcal/mol
* C=CC1=C=C(O)CSC1C=N, barrier 84 kcal/mol, reaction energy +16 kcal/mol